Isomers by computed energy, kcal/mol (gas phase, no zero-point energy; best shapes found; machine-learned potential, ±0.5 kcal/mol)

| isomer | energy |
|---|---|
| C=C(F)CC12CCOP1C2 | 0 |
| C[C@]1(F)C[C@]12C=POCC2 | 2 |
| C[C@]1(F)C[C@@]12C=POCC2 | 3 |
| C[C@]1(F)[C@H]2[C@H]3CCOP1[C@H]32 | 3 |
| CC1(F)CC23C=P12OCC3 | 42 |
| C=C1C=P(=C(C)F)OCC1 | 43 |

| isomer | energy |
|---|---|
| CC12CCOP1N2 | 0 |
| CC(=N)P1CCO1 | 13 |
| C=CO/P=C(/C)N | 14 |
| CC(=N)PCC=O | 16 |
| CC(=N)/P=C/CO | 29 |

| isomer | energy |
|---|---|
| CCCC1C[SiH2]C1 | 0 |
| C=C(C[SiH3])CCC | 5 |
| C=C(C)CC(C)[SiH3] | 6 |
| CCC[C@H]1C[C@H]1[SiH3] | 12 |

| isomer | energy |
|---|---|
| C[C@]12[C@@H]3C(=S)[C@@]1(C)N32 | 0 |
| CC#CSC1N=C1C | 4 |
| CC(=C=S)N1C=C1C | 31 |

| isomer | energy |
|---|---|
| C/C=C/C=N\C | 0 |
| C=C/C=C/NC | 0 |
| C=N/C=C\CC | 1 |
| CC1C=CN1C | 18 |

| isomer | energy |
|---|---|
| BC1=CCCC1 | 0 |
| BC(=C)/C=C\C | 18 |
| B1[C@H]2CCC[C@H]12 | 48 |